Calculated relative energies of isomers, kcal/mol (electronic energies, gas phase; best shapes found; ±0.6 kcal/mol)

isomer,energy
CC1=CC(CCl)SC1,0
CC1=CCC(Cl)SC1,2
C=C(C)CCC(=S)Cl,16
C/C(=C/C=C/Cl)CS,18

isomer,energy
C=CCCN(C=O)Cc1cccs1,0
O=CN(Cc1cccs1)CC1CC1,5
C=C1SC=CC1O/C=N/CC1CC1,42

isomer,energy
CN(C=C=C=C=O)N(C)CS,0
CN(C=C=C=C=O)[NH+](C)C[S-],23
CN(C#CC#C[O-])[NH+](C)CS,42

isomer,energy
O=c1nc(O)o[nH]1,0
O=C=NC(=O)NO,2
O=C(O)/N=C1\NO1,32